Computed reactions, easiest found (electronic energies, gas phase; products apart; closed-shell steps only; ±0.5 kcal/mol)

reaction, reaction energy, barrier (kcal/mol)
NC(O)(C=O)NO>>NC(O)/C(O)=[NH+]\[O-]  +4  45
NC(O)(C=O)NO>>N/C(C=O)=N/O.O  +4  49
NC(O)(C=O)NO>>N[C@]1(O)NO[C@H]1O  +9  54
NC(O)(C=O)NO>>N=C(C=O)NO.O  +10  55
CP(C)(=O)CCO>>CP1(C)(O)CCO1  +23  33
CP(C)(=O)CCO>>C=CP(C)(C)=O.O  +16  60
CP(C)(=O)CCO>>CP(C)(O)=CCO  +38  61
CP(C)(=O)CCO>>C=P(C)(O)CCO  +40  62
CP(C)(=O)CCO>>C=C.CP(C)(=O)O  0  75
CP(C)(=O)CCO>>CP1(C)(O)CC1O  +64  76
CP(C)(=O)CCO>>C=O.CP(C)(C)=O  +21  96